Calculated reactions, lowest barriers found (gas phase, electronic energies; products apart; closed-shell steps only; ±0.6 kcal/mol)

CO/C(O)=C1/CC1=S
* COC(=O)C(C)=C=S, energy change -43 kcal/mol; barrier 21 kcal/mol
* CSC1=C(C(=O)O)C1, energy change -22 kcal/mol; barrier 39 kcal/mol
* CO.O=C=C1CC1=S, energy change 19 kcal/mol; barrier 45 kcal/mol


CC1=C(C#CF)CNCO1
* C=C(C#CF)C(C)=O.C=N, energy change 26 kcal/mol; barrier 37 kcal/mol
* C=C1OCNCC1=C=CF, energy change -5 kcal/mol; barrier 47 kcal/mol
* C=NCC(C#CF)C(C)=O, energy change 7 kcal/mol; barrier 53 kcal/mol
* C=C1OC[NH2+]CC1=C=[C-]F, energy change 61 kcal/mol; barrier 90 kcal/mol


C=C(N=C=C(N)Cl)NN
* C/C(N=C=C([NH-])Cl)=[NH+]/N, energy change 4 kcal/mol; barrier 40 kcal/mol


C=CC(C)B(O)CC
* C/C=C/CB(O)CC, energy change -3 kcal/mol; barrier 27 kcal/mol
* C=C.C=CC(C)BO, energy change 36 kcal/mol; barrier 53 kcal/mol